[R]CC(=O)F with hydrogen bromide (addition): calculated barriers for 21 substituents R (gas phase, electronic energies; relative to separate molecules; lowest routes found; from a machine-learned potential)

R = mercapto: Br.O=C(F)CS → OC(F)(Br)CS

barrier, kJ/mol
Br.O=C(F)CS → OC(F)(Br)CS: 116 ± 2
Br.COCCC(=O)F → COCCC(O)(F)Br: 120 ± 2
Br.O=C(F)CCF → OC(F)(Br)CCF: 123 ± 2
Br.O=C(F)Cc1ccncc1 → OC(F)(Br)Cc1ccncc1: 124 ± 3
Br.O=C(F)C[SiH3] → OC(F)(Br)C[SiH3]: 125 ± 2
Br.CC(=O)F → CC(O)(F)Br: 125 ± 2
Br.O=C(F)C[N+](=O)[O-] → O=[N+]([O-])CC(O)(F)Br: 128 ± 2
Br.COCC(=O)F → COCC(O)(F)Br: 128 ± 2
Br.O=C(F)CCCO → OCCCC(O)(F)Br: 129 ± 2
Br.O=C(F)CCc1ccccc1 → OC(F)(Br)CCc1ccccc1: 129 ± 4
Br.O=C(F)CC1CCC1 → OC(F)(Br)CC1CCC1: 131 ± 3
Br.C=CCCC(=O)F → C=CCCC(O)(F)Br: 135 ± 2
Br.CS(=O)(=O)CC(=O)F → CS(=O)(=O)CC(O)(F)Br: 137 ± 3
Br.O=CCC(=O)F → O=CCC(O)(F)Br: 137 ± 2
Br.CC(=O)OCC(=O)F → CC(=O)OCC(O)(F)Br: 137 ± 3
Br.O=C(F)CF → OC(F)(Br)CF: 140 ± 2
Br.N#CCC(=O)F → N#CCC(O)(F)Br: 141 ± 2
Br.O=C(F)CC1CO1 → O[C@](F)(Br)C[C@H]1CO1: 144 ± 2
Br.O=C(F)CC(F)(F)F → OC(F)(Br)CC(F)(F)F: 144 ± 3
Br.O=C(F)CCO → OCCC(O)(F)Br: 146 ± 2
Br.NC(=O)CC(=O)F → NC(=O)CC(O)(F)Br: 150 ± 2